Isomers by computed energy, kcal/mol (electronic energies, gas phase; best shapes found; machine-learned potential)

| isomer | energy |
|---|---|
| CO[C@@H](C)[C@H](C)C=O | 0.0 |
| C=C[C@H](C)[C@@H](O)OC | 2.4 ± 0.3 |
| CO/C=C(/C)C(C)O | 8.2 ± 0.3 |
| CO[C@@H]1O[C@@H](C)[C@@H]1C | 8.2 ± 0.3 |
| CO[C@@H]1[OH+][C@@H](C)[C-]1C | 100.5 ± 0.4 |

| isomer | energy |
|---|---|
| CS[C@@]1(O)C[C@@H]2C[C@@]21C | 0.0 |
| CS[C@@]1(C)O[C@@H]2C[C@@]21C | 10.7 ± 0.6 |
| CSC(C)(O)C1(C)C=C1 | 21.8 ± 0.6 |

| isomer | energy |
|---|---|
| CSC1=NCOC1 | 0.0 |
| C1CSC2(CO2)N1 | 15.6 ± 0.5 |
| C=NC1(SC)CO1 | 31.4 ± 0.5 |

| isomer | energy |
|---|---|
| NOC(=S)C1=C(Cl)CNC1Cl | 0.0 |
| NO/C(S)=C1/C(Cl)=CNC1Cl | 11.8 ± 0.8 |
| NOC(S)=C=C(Cl)C/N=C\Cl | 45.0 ± 0.8 |

| isomer | energy |
|---|---|
| CSCC(=O)CC(C)F | 0.0 |
| CO[C@@]1(C[C@H](C)F)CS1 | 19.3 ± 0.6 |
| CO/C(=C/C(C)F)CS | 21.5 ± 0.6 |
| CO/C(=C\C(C)F)CS | 24.8 ± 0.6 |

| isomer | energy |
|---|---|
| CCC(CC(N)=O)(OC)OC | 0.0 |
| COC1(OC)CCC(N)(O)C1 | 10.5 ± 0.8 |
| CCC(CC(=N)O)(OC)OC | 16.5 ± 0.8 |